Computed reactions, easiest found (electronic energies, gas phase; reactants and products apart; closed-shell steps only; machine-learned potential)

reactant: CB1C=CCC1.CCSC#CO
product: CCSC(=C=O)C1CCB(C)C1
barrier: 10 ± 1 kcal/mol
reaction energy: -51 ± 1 kcal/mol

reactant: CB1C=CCC1.CCSC#CO
product: CCSC(=C=O)C1CCCB1C
barrier: 14 ± 1 kcal/mol
reaction energy: -49 ± 1 kcal/mol

reactant: CB1C=CCC1.CCSC#CO
product: CCS/C(=C\O)C1C=CCB1C
barrier: 29 ± 1 kcal/mol
reaction energy: -46 ± 1 kcal/mol

reactant: CB1C=CCC1.CCSC#CO
product: CCSC#COC1CCB(C)C1
barrier: 41 ± 1 kcal/mol
reaction energy: -14 ± 1 kcal/mol

reactant: NOC/C(Br)=C(/N)OCO
product: C=O.NOCC(Br)C(N)=O
barrier: 22 ± 1 kcal/mol
reaction energy: -8 ± 1 kcal/mol

reactant: NOC/C(Br)=C(/N)OCO
product: C=O.NOC/C(Br)=C(/N)O
barrier: 49 ± 1 kcal/mol
reaction energy: 7 ± 1 kcal/mol

reactant: NOC/C(Br)=C(/N)OCO
product: NOCC(Br)(CO)C(N)=O
barrier: 53 ± 1 kcal/mol
reaction energy: -31 ± 1 kcal/mol

reactant: NOC/C(Br)=C(/N)OCO
product: C=C(Br)C(N)OCO.N=O
barrier: 55 ± 1 kcal/mol
reaction energy: 30 ± 1 kcal/mol

reactant: CCC(=O)/C(CC)=C(\C)OF
product: C/C=C(/C(C)=O)C(=O)CC.F
barrier: 13 ± 2 kcal/mol
reaction energy: -77 ± 1 kcal/mol

reactant: CC1=C2NCC(C1)O2
product: C[C@@]12[C]O[C@@H](CN1)C2
barrier: 20 ± 1 kcal/mol
reaction energy: -14 ± 1 kcal/mol

reactant: CC1=C2NCC(C1)O2
product: C[C@]12C[C@H](C1)OC2=N
barrier: 29 ± 2 kcal/mol
reaction energy: -51 ± 1 kcal/mol

reactant: CC1=C2NCC(C1)O2
product: C=[NH+]/[C-]=C(/C)CC=O
barrier: 32 ± 1 kcal/mol
reaction energy: 5 ± 1 kcal/mol

reactant: CB(N)C(=N)O.N=C/C(Br)=C\S
product: CB(N)C(N)=O.N=C/C(Br)=C\S
barrier: 7 ± 1 kcal/mol
reaction energy: -9 ± 1 kcal/mol

reactant: CB(N)C(=N)O.N=C/C(Br)=C\S
product: CB(N)C(=O)NC(Br)(C=N)CS
barrier: 34 ± 1 kcal/mol
reaction energy: -28 ± 1 kcal/mol

reactant: CC1=C=NC=CO1
product: CC#C/N=C\C=O
barrier: 20 ± 1 kcal/mol
reaction energy: -17 ± 1 kcal/mol

reactant: CC1=C=NC=CO1
product: C#C.CC(=O)C#N
barrier: 37 ± 1 kcal/mol
reaction energy: -15 ± 1 kcal/mol

reactant: CC1=C=NC=CO1
product: C=NC#CC.[C-]#[O+]
barrier: 64 ± 1 kcal/mol
reaction energy: -17 ± 1 kcal/mol

reactant: F[C@@H]1NO[C@@H]2CC[C@]12CCl
product: ClC[C@@]12C=NO[C@@H]1CC2.F
barrier: 40 ± 1 kcal/mol
reaction energy: 0 ± 1 kcal/mol

reactant: F[C@@H]1NO[C@@H]2CC[C@]12CCl
product: [O-][NH+]1C(F)C2(CCl)CCC12
barrier: 59 ± 2 kcal/mol
reaction energy: 34 ± 1 kcal/mol

reactant: F[C@@H]1NO[C@@H]2CC[C@]12CCl
product: C=CONC(F)C(=C)CCl
barrier: 64 ± 2 kcal/mol
reaction energy: 13 ± 1 kcal/mol

reactant: F[C@@H]1NO[C@@H]2CC[C@]12CCl
product: F[C@@H]1NO[C@@H]2CCC[C@]12Cl
barrier: 65 ± 1 kcal/mol
reaction energy: -20 ± 1 kcal/mol

reactant: F[C@@H]1NO[C@@H]2CC[C@]12CCl
product: ON[C@@H](F)[C@]1(CCl)C=CC1
barrier: 74 ± 1 kcal/mol
reaction energy: 13 ± 1 kcal/mol

reactant: CC[C@@H](C)[C@H](C)PF
product: C.CCC(C)/C=P\F
barrier: 88 ± 2 kcal/mol
reaction energy: 12 ± 1 kcal/mol